Calculated barriers (gas phase, electronic energies; relative to separate molecules; closed-shell steps only; ±0.8 kcal/mol)

reaction, barrier (kcal/mol)
CP(C)/C=C/CCl.FB(F)F >> CP(C)[C@@H](B(F)F)[C@H](F)CCl  36.7
CP(C)/C=C/CCl.FB(F)F >> CP(C)[C@@H](F)[C@@H](CCl)B(F)F  38.7
C#[N+][O-].CS(=O)(=O)/C=C/CCl >> CS(=O)(=O)[C@@H]1C=NO[C@H]1CCl  8.9
C#[N+][O-].CS(=O)(=O)/C=C/CCl >> CS1(=O)(/C=C/CCl)OC=NO1  29.9
C#[N+][O-].CS(=O)(=O)/C=C/CCl >> CS(=O)(=O)/C=C/CCl.[C-]#[N+]O  36.9
C#[N+][O-].CS(=O)(=O)/C=C/CCl >> CS(=O)(O)=CC(C#[N+][O-])CCl  38.8
C#[N+][O-].CS(=O)(=O)/C=C/CCl >> C#N.CS(=O)(=O)[C@@H]1O[C@H]1CCl  49.3
C#[N+][O-].CS(=O)(=O)/C=C/CCl >> C#N.CS1(=O)(/C=C/CCl)OO1  65.6
C#[N+][O-].CS(=O)(=O)/C=C/CCl >> C#N.O=S(=O)(/C=C/CCl)CO  69.2
O=C=NCC(O)CC1CC1 >> O=C1CC[C@@H]2C[C@@H](O)CN12  63.6
O=C=NCC(O)CC1CC1 >> O=C1NCC(CC2CC2)O1  66.4
O=C=NCC(O)CC1CC1 >> O.O=C=NC/C=C/C1CC1  73.5
O=C=NCC(O)CC1CC1 >> CC1CC1.O=C=NCC=O  91.0